Calculated relative energies of isomers, kcal/mol (gas phase, no zero-point energy; best shapes found; ±0.6 kcal/mol)

CC(C)C(=O)S  0.0
CC(C)C(O)=S  2.4
C[C@@H]1S[C@]1(C)O  13.9
CC(C)=C(O)S  16.5

CC1=PC(C)CN1  0.0
CC1=NCC(C)P1  1.0
C=C1NCC(C)P1  8.3
C=CCNC(C)=P  23.8
C=NC(=C)PCC  26.5
C=C1[NH2+]CC(C)[P-]1  45.8

C=C1CCCC1(Cl)Cl  0.0
C=CC(Cl)(Cl)C(=C)C  18.5
C=C1CC(C)C1(Cl)Cl  18.7
C[C@@]12CC[C@@H]1C2(Cl)Cl  28.5

F[C@@H]1C[C@@H](Br)CO1  0.0
C[C@@H]1CO[C@]1(F)Br  16.6
C=CCOC(F)Br  22.2

C#Cc1ccns1  0.0
C#Cc1c[c-][nH+]s1  43.7
C=C1C2=C1SN=C2  48.5
C#CC(=S)C1C=N1  56.1
C1=C=CSN=CC=1  64.2

O[C@@H]1C=CC=C[C@H]1Br  0.0
O[C@@H]1[C@H]2C=C[C@H](Br)[C@@H]12  12.9
O/C=C/C=C\C=C/Br  16.1

CC(=C=N)[C@H](C=N)[C@H](O)Br  0.0
N=C=C(CC=N)CC(O)Br  2.2
N=C=C1C[C@@H](N)[C@@H]1[C@H](O)Br  8.8
NC#CCC(N)/C=C(/O)Br  20.0
N[C@@H]1C[C@]2(C=N2)[C@H]1[C@H](O)Br  23.7

C=C/N=C(/F)SCN  0.0
[C-]#[N+]C(C)(F)SCN  4.6
NCSC1(F)CC=N1  7.7

COC1(Br)CCCC1=O  0.0
C=C(CCC(=O)Br)OC  6.4
CCC(=O)/C(=C/Br)OC  18.8
COC1(CBr)CCC1=O  21.4
COC1(CBr)CC=C1O  31.6

C=N/N=C1/OCCC1(O)S  0.0
C=N/N=C/OCCC(O)=S  4.7
C=N/N=C(/OCC)C(O)=S  6.5
C=[NH+]/N=C1/OCCC1(O)[S-]  15.6